Computed activation energies (electronic energies, gas phase; relative to separate molecules)

reaction, barrier (kcal/mol)
BrC1(Br)OCS1 >> C=S.O=C(Br)Br  40 ± 1
BrC1(Br)OCS1 >> C=O.S=C(Br)Br  42 ± 1
BrC1(Br)OCS1 >> O=C(Br)SCBr  54 ± 1
BrC1(Br)OCS1 >> Br.S=CO[C]Br  82 ± 2
FC1CN1.O >> NC(F)CO  55 ± 1
FC1CN1.O >> NCC(O)F  60 ± 1